Easiest reactions found, calculated (gas phase, no zero-point energy; relative to separate molecules; products apart, ions in contact; closed-shell steps only; machine-learned potential)

{"reactant": "C/C(F)=C(/F)CCN", "reactions_kcal_mol": [{"product": "C=C(F)C(C)F.C=N", "reaction_energy": 20.9, "barrier": 54.9, "error": 0.6}, {"product": "C=C/C(F)=C(\\C)F.N", "reaction_energy": 12.1, "barrier": 61.5, "error": 0.6, "type": "loss of ammonia"}, {"product": "CC1(F)[NH2+]CC[C-]1F", "reaction_energy": 54.2, "barrier": 67.4, "error": 0.7, "type": "ring closure (ring of 5)"}, {"product": "CC(F)=C=CCN.F", "reaction_energy": 25.6, "barrier": 76.9, "error": 0.6, "type": "loss of hydrogen fluoride"}, {"product": "C=C=C(F)CCN.F", "reaction_energy": 27.6, "barrier": 77.5, "error": 0.6, "type": "loss of hydrogen fluoride"}]}
{"reactant": "CC1NO1.O=C1N2CC12S", "reactions_kcal_mol": [{"product": "C[C@H]1ON1[C@@]1(O)N2C[C@]21S", "reaction_energy": -9.2, "barrier": 30.6, "error": 0.7, "type": "addition"}]}
{"reactant": "C=CC(=O)C[Si](C)(C)F", "reactions_kcal_mol": [{"product": "C=C/C(O)=C\\[Si](C)(C)F", "reaction_energy": 8.6, "barrier": 64.9, "error": 0.6, "type": "[1,3] hydrogen shift"}, {"product": "C=C=C(O)C[Si](C)(C)F", "reaction_energy": 26.9, "barrier": 70.5, "error": 0.6, "type": "[1,3] hydrogen shift"}, {"product": "C[C@H]1C[Si@](C)(F)CC1=O", "reaction_energy": -11.9, "barrier": 72.5, "error": 2.1}]}
{"reactant": "C#CC#N.N#COC(S)S", "reactions_kcal_mol": [{"product": "N=C=C=CN=C=O.S=CS", "reaction_energy": -15.1, "barrier": 27.4, "error": 0.7}]}
{"reactant": "CC(S)C#CS.NC(=S)/N=C/P", "reactions_kcal_mol": [{"product": "CC(S)C#C[S-].NC(=S)/[NH+]=C/P", "reaction_energy": -5.5, "barrier": -2.3, "error": 0.8, "type": "hydrogen transfer between molecules"}]}
{"reactant": "CPN(O)C=O.N=C/C=C(/S)Cl", "reactions_kcal_mol": [{"product": "CPN(O)[C@H](O)[C@@H](C=N)C(=S)Cl", "reaction_energy": -0.1, "barrier": 22.8, "error": 0.8, "type": "addition"}, {"product": "C[P-]N(O)C=O.[NH2+]=C/C=C(/S)Cl", "reaction_energy": 20.3, "barrier": 29.7, "error": 2.2, "type": "hydrogen transfer between molecules"}, {"product": "CPNO.N=C/C=C(\\Cl)SC=O", "reaction_energy": 14.7, "barrier": 32.2, "error": 0.9}]}
{"reactant": "C[C@H]1[C@H]2C(=O)[C@H](S)[C@@H]12", "reactions_kcal_mol": [{"product": "CC(C=C=O)/C=C/S", "reaction_energy": -4.8, "barrier": 24.6, "error": 0.6}, {"product": "C[C@H]1[C@@H]([C]O)[C@H]1C=S", "reaction_energy": 45.4, "barrier": 52.2, "error": 0.6}, {"product": "C=C[C@H]1C=C(O)[C@@H]1S", "reaction_energy": 6.7, "barrier": 64.1, "error": 0.6}, {"product": "C[C@H]1C2=C(O)[C@H](S)[C@H]21", "reaction_energy": 51.9, "barrier": 77.9, "error": 0.6, "type": "[1,3] hydrogen shift"}]}
{"reactant": "CCC/C(C)=C(/S)C(N)N", "reactions_kcal_mol": [{"product": "CCC/C(C)=C(/S)C=N.N", "reaction_energy": 11.2, "barrier": 57.9, "error": 0.7, "type": "loss of ammonia"}, {"product": "CCCC(C)=C=C(N)N.S", "reaction_energy": 29.2, "barrier": 85.7, "error": 0.7, "type": "loss of hydrogen sulfide"}, {"product": "CC1(C(S)C(N)N)CCC1", "reaction_energy": 6.7, "barrier": 104.9, "error": 0.8}]}
{"reactant": "ClC1C=NC=CO1", "reactions_kcal_mol": [{"product": "O=C/C=N\\C=C/Cl", "reaction_energy": 11.1, "barrier": 37.8, "error": 0.5, "type": "ring opening"}, {"product": "Cl[C-]1C=NCC=[O+]1", "reaction_energy": 38.0, "barrier": 52.9, "error": 0.5, "type": "hydrogen shift"}, {"product": "ClC1=CN=CCO1", "reaction_energy": 3.6, "barrier": 53.0, "error": 0.5, "type": "[1,5] hydrogen shift"}, {"product": "C1=COC=CN=1.Cl", "reaction_energy": 61.7, "barrier": 58.9, "error": 2.1, "type": "loss of hydrogen chloride"}, {"product": "Cl[C@]12CN=C[C@H]1O2", "reaction_energy": 11.6, "barrier": 73.3, "error": 0.5}]}
{"reactant": "CCO/C(O)=C(/C)NNC", "reactions_kcal_mol": [{"product": "C=N.CCOC(O)C(C)=N", "reaction_energy": -13.2, "barrier": 40.7, "error": 0.8}, {"product": "CCC(C)(NNC)C(=O)O", "reaction_energy": -35.6, "barrier": 41.0, "error": 2.1, "type": "[1,3] shift of a group"}, {"product": "CCO.CNNC(C)=C=O", "reaction_energy": 20.4, "barrier": 46.6, "error": 0.7, "type": "loss of ethanol"}, {"product": "CCOC(=O)C(C)=N.CN", "reaction_energy": -35.5, "barrier": 54.0, "error": 0.7, "type": "loss of methylamine"}, {"product": "CCOC(=O)C(C)NNC", "reaction_energy": -25.1, "barrier": 55.9, "error": 0.7, "type": "[1,3] hydrogen shift"}, {"product": "[CH2-]/C([NH2+]NC)=C(\\O)OCC", "reaction_energy": 62.6, "barrier": 72.8, "error": 0.7, "type": "[1,3] hydrogen shift"}]}
{"reactant": "C/C=C(\\CCO)OCOC", "reactions_kcal_mol": [{"product": "C=C(CC)OCOC.C=O", "reaction_energy": 18.9, "barrier": 43.2, "error": 0.4, "type": "loss of formaldehyde"}, {"product": "C/C=C(\\CCO)OC.C=O", "reaction_energy": 13.9, "barrier": 66.9, "error": 0.4, "type": "loss of formaldehyde"}, {"product": "COCO[C@H]1CCO[C@H]1C", "reaction_energy": -7.1, "barrier": 83.5, "error": 0.5}, {"product": "CC#CCCO.COCO", "reaction_energy": 26.1, "barrier": 85.3, "error": 0.4}, {"product": "C/C=C\\CCO.COC=O", "reaction_energy": -8.1, "barrier": 91.0, "error": 0.4}]}
{"reactant": "C=C(N)C1NS1.F/C(Cl)=C(/S)Cl", "reactions_kcal_mol": [{"product": "C[C@](N)([C@@H]1NS1)[C@@](F)(Cl)C(=S)Cl", "reaction_energy": -25.1, "barrier": 12.1, "error": 0.9, "type": "addition"}, {"product": "N[C@H](C[C@](F)(Cl)C(=S)Cl)[C@H]1NS1", "reaction_energy": -25.6, "barrier": 29.0, "error": 0.9, "type": "addition"}]}